Computed reactant, transition state and product (gas phase, electronic energies; from a machine-learned potential, ±0.6 kcal/mol)

C#C/C=C(/N)C(=C)O → NC1=C(O)CC=C=C1 (ring closure (ring of 6))

15
reactant, positions in Å
C -1.03 0.51 -2.84
C -0.98 -0.03 -1.76
C -1.01 -0.73 -0.52
C -0.26 -0.45 0.57
N -0.52 -1.07 1.80
C 0.77 0.60 0.66
C 1.61 0.94 -0.32
O 0.85 1.22 1.88
H -1.04 1.00 -3.78
H -1.71 -1.55 -0.46
H 0.32 -1.42 2.25
H -1.22 -1.79 1.74
H 2.33 1.72 -0.17
H 1.56 0.42 -1.27
H 0.12 0.90 2.42

15
transition state, 35 kcal/mol above the reactant
C -0.35 0.73 -2.13
C -1.11 -0.18 -1.70
C -1.20 -0.84 -0.47
C -0.25 -0.63 0.51
N -0.42 -1.14 1.81
C 0.63 0.49 0.43
C 1.05 1.08 -0.76
O 0.89 1.15 1.59
H 0.08 1.08 -3.05
H -2.09 -1.39 -0.19
H 0.41 -1.59 2.17
H -1.20 -1.79 1.87
H 1.47 2.08 -0.66
H 1.58 0.45 -1.47
H 0.30 0.78 2.26

15
product, 10 kcal/mol relative to the reactant
C 0.14 0.49 -2.03
C -0.85 -0.35 -1.73
C -1.30 -0.76 -0.53
C -0.32 -0.59 0.54
N -0.34 -1.24 1.82
C 0.52 0.46 0.40
C 0.65 1.29 -0.86
O 1.30 0.88 1.42
H 0.71 0.45 -2.95
H -2.34 -0.95 -0.30
H 0.00 -2.19 1.76
H -1.28 -1.28 2.20
H 0.16 2.25 -0.69
H 1.70 1.51 -1.02
H 1.05 0.31 2.17

Bond lengths, start to saddle to product (Å; atoms in order): C1-C7 3.67, 1.99, 1.51